Isomers, calculated energies in kcal/mol (gas phase, electronic energies; best shapes found; from a machine-learned potential, ±0.5 kcal/mol)

| isomer | energy |
|---|---|
| CC(C)C[C@@H]1O[C@H]1CO | 0.0 |
| CC(C)C/C=C/COO | 50.2 |
| CC(C)CCC1COO1 | 55.9 |

| isomer | energy |
|---|---|
| CCC1=CSSC1 | 0.0 |
| CC[C@@H]1S[C@H]1C=S | 14.0 |
| CCC1=CSC1S | 19.3 |
| CCC(C=S)C=S | 21.9 |
| CC[C@H]1[C@H]2S[C@@H]1S2 | 49.6 |

| isomer | energy |
|---|---|
| CC[C@@H]1BO[C@@H](C)C1=O | 0.0 |
| C[C@@H]1BO[C@H](C)C(=O)C1 | 0.0 |
| BOC(C)C(=O)/C=C/C | 24.8 |
| BO/C(C)=C(O)\C=C\C | 34.3 |
| BOC(C)C(O)=C=CC | 50.8 |

| isomer | energy |
|---|---|
| CSN(C)CC=C=O | 0.0 |
| CSN(C)CC#CO | 31.4 |
| CS[NH+](C)CC#C[O-] | 44.7 |